Loss of methane, calculated reaction energy (gas phase, no zero-point energy; relative to separate molecules; products apart, ions in contact; closed-shell steps only; ±0.7 kcal/mol)

reaction energy in kcal/mol
C=C(N)[C@@H](OCC)[C@H](C)N → C.C=C(N)C(C=N)OCC: 17.7
C[C@@H]1CCN[C@@H](C)C1 → C.CC1CC=NCC1: 14.4
C[C@@H](N)[C@@H](C)CS → C.CC(C=N)CS: 14.0
C[N+](C)=CC(CCl)[N+](=O)[O-] → C.C=[N+]=CC(CCl)[N+](=O)[O-]: 35.1
C[C@@H](O)C1=CCNC[C@H]1N → C.NC1CNCC=C1C=O: 8.7
CCCC(C)(C)NP → C.CCC/C(C)=N/P: 13.7
CS/C(S)=C/F → C.FC1SC1=S: 18.1
CCC(C)(/N=C\O)C(C)=O → C.CCC1(C)N=COC1=O: -5.4
CC/C(C)=C(\O)C(C)(N)OC → C.C=C(C)C(=O)C(C)(N)OC: 10.3
CP(C)C.CSC(=O)CB(O)O → C.CSP(C)C.O=C=CB(O)O: 9.4
CC(C)=C=C[Si](C)(C)C → C.C=[Si](C)C=C=C(C)C: 49.9
CCN(CBr)C(C)O → C.CCN(C=O)CBr: -0.3